Calculated reactions, lowest barriers found (gas phase, no zero-point energy; products apart; closed-shell steps only)

reaction, reaction energy, barrier (kcal/mol)
CC(N)(F)C1=CCNC1 -> CC(=N)C1=CCNC1.F | +12.1 ± 0.6 | 39.9 ± 0.6
CC(N)(F)C1=CCNC1 -> C/C(N)=C1/CNCC1F | +4.3 ± 0.6 | 45.4 ± 0.7
CC(N)(F)C1=CCNC1 -> C=C(F)C1=CCNC1.N | +22.0 ± 0.6 | 80.2 ± 0.6
CC(N)(F)C1=CCNC1 -> C/C(F)=C1\C=CNC1.N | +15.0 ± 0.6 | 82.5 ± 0.6
O=C[C@@]12O[C@@H]1[C@@H]2F -> O=CC(C=O)=CF | -53.1 ± 0.5 | 21.1 ± 0.5
O=C[C@@]12O[C@@H]1[C@@H]2F -> O=CC(=O)/C=C/F | -55.0 ± 0.5 | 23.1 ± 0.5
CC/N=C/[C@@]1(C)O[C@@H]1C -> C/C=[O+]\[C-](C)/C=N/CC | +39.0 ± 2.1 | 49.5 ± 2.1
CC/N=C/[C@@]1(C)O[C@@H]1C -> CC/N=C/C(C)C(C)=O | -21.6 ± 0.6 | 55.1 ± 2.1
CC/N=C/[C@@]1(C)O[C@@H]1C -> C=C(/C=N/CC)C(C)O | -9.5 ± 0.6 | 60.8 ± 0.7
CC/N=C/[C@@]1(C)O[C@@H]1C -> CCN=C=C(C)C(C)O | -0.7 ± 0.6 | 71.3 ± 0.6
CC/N=C/[C@@]1(C)O[C@@H]1C -> C/C=N\C=C(/C)C(C)O | -9.2 ± 0.6 | 81.4 ± 0.7
NO[C@@]1(C=O)C[C@H]1Cl -> NCC(Cl)C(=O)C=O | -51.6 ± 0.6 | 47.2 ± 2.1
NO[C@@]1(C=O)C[C@H]1Cl -> N=O.O/C=C1/CC1Cl | +44.7 ± 0.6 | 60.4 ± 0.6